O=C=CCC1CO1 with 5 partners: lowest computed barriers found (electronic energies, gas phase; relative to separate molecules; machine-learned potential, ±3 kJ/mol)

| partner | products | barrier (kJ/mol) | reaction energy (kJ/mol) |
|---|---|---|---|
| cyclopentadiene | O=C1[C@H]2C=C[C@H](C2)[C@H]1C[C@@H]1CO1 | 113 | -146 |
| formonitrile oxide | C1=NO/C(=C\CC2CO2)O1 | 86 | -160 |
| methanethiol | CS/C(O)=C/CC1CO1 | 125 | -81 |
| methyl azide | CN1N=N[C@H](C[C@@H]2CO2)C1=O | 95 | -193 |
| hydrogen bromide | O=C(Br)CCC1CO1 | 41 | -129 |